Calculated reactions, lowest barriers found (gas phase, electronic energies; products apart; closed-shell steps only; machine-learned potential)

Reactant: CC1(C(F)(F)F)OCCO1
Product: C=C(OCCO)C(F)(F)F
Reaction energy: 68 ± 3 kJ/mol
Barrier: 306 ± 3 kJ/mol

Reactant: CC1(C(F)(F)F)OCCO1
Product: C=C1OCCO1.FC(F)F
Reaction energy: 104 ± 3 kJ/mol
Barrier: 337 ± 3 kJ/mol

Reactant: CC1(C(F)(F)F)OCCO1
Product: CC(=O)C(F)(F)F.CC=O
Reaction energy: 48 ± 3 kJ/mol
Barrier: 341 ± 3 kJ/mol

Reactant: CC1(C(F)(F)F)OCCO1
Product: C=COC(C)(O)C(F)(F)F
Reaction energy: 38 ± 3 kJ/mol
Barrier: 343 ± 3 kJ/mol

Reactant: CC1(C(F)(F)F)OCCO1
Product: CC(OCC=O)C(F)(F)F
Reaction energy: 35 ± 3 kJ/mol
Barrier: 375 ± 9 kJ/mol

Reactant: CC1(C(F)(F)F)OCCO1
Product: CC(=O)OCCC(F)(F)F
Reaction energy: -90 ± 3 kJ/mol
Barrier: 416 ± 3 kJ/mol

Reactant: CC1(C(F)(F)F)OCCO1
Product: C[C@@]12OC[C@@H](O1)C2(F)F.F
Reaction energy: 143 ± 3 kJ/mol
Barrier: 427 ± 3 kJ/mol